Ring closure (ring of 4), calculated (gas phase, no zero-point energy; closed-shell steps only; from a machine-learned potential)

(barrier; kJ/mol)
CCC(=C=O)C=O>>CCC1=COC1=O  82 ± 1
C=C1OCN(C)C1=C=O>>CN1COC2=C1C(=O)C2  138 ± 3
C=C(C)C(=O)SC=N>>CC1=C(SC=N)OC1  244 ± 2
C=C/N=N/C1CC1>>C1=NN(C2CC2)C1  171 ± 2
C=C(CCl)C(=C=CN)CC>>CCC1=C(CCl)C/C1=C/N  156 ± 3
C=C1CCCN=N1>>C1CC2=NN(C1)C2  319 ± 3
C=C1C(=O)SC(=O)C1=O>>O=C1SC2=C(CO2)C1=O  250 ± 3
C=C(CN)N=N>>NCC1=NNC1  169 ± 2
C=CPC(=C)C(=C)C>>C=CPC1=C(C)CC1  174 ± 2
C/C=C1\N=CCC(F)=C1C>>CC1=C(F)C[C@H]2N=C1[C@@H]2C  342 ± 3